Partners for C#CP(C)C: lowest computed barriers found (gas phase, no zero-point energy; reactants and products apart; closed-shell steps only; machine-learned potential, ±3 kJ/mol)

| partner | products | barrier (kJ/mol) | reaction energy (kJ/mol) |
|---|---|---|---|
| cyclopentadiene | CP(C)C1=C[C@H]2C=C[C@@H]1C2 | 79 | -129 |
| hydrazoic acid | CP(C)c1c[nH]nn1 | 80 | -262 |
| hydrogen fluoride | C=C(F)P(C)C | 184 | -94 |
| methyl vinyl ether | COC(C)CC=C=PC | 272 | -86 |
| ammonia | C.C#CP(C)N | 273 | -21 |
| N,N-dimethylvinylamine | C#CP(C)CCCN(C)C | 415 | -71 |